Addition: 6 computed examples (gas phase, electronic energies; relative to separate molecules; closed-shell steps only; machine-learned potential, ±0.8 kcal/mol)

(barrier, reaction energy; kcal/mol)
CC#CCF.c1ccncc1 → C=C=C(CF)C1CC=CC=N1: 47.6, 7.1
C=Cn1oo[nH]c(=O)o1.OC1ON=C1S → O=C1NOON(CCN2OC(O)=C2S)O1: 39.5, -12.1
Br.FCCc1ccccc1 → FCCC1=CC(Br)CC=C1: 41.3, 12.2
C#N.CC(=O)CC(=O)OC(C)=O → C=NOC(=C)CC(=O)OC(C)=O: 66.7, 40.5
CC(=O)OC(=O)CC(C)C.CN → CNC(O)(CC(C)C)OC(C)=O: 31.4, -10.2
CC(=O)OC(=O)CBr.c1cc[nH]c1 → CC(=O)O[C@](O)(CBr)[C@@H]1C=CN=C1: 50.6, 6.2